[1,3] shift of a group, calculated (electronic energies, gas phase; closed-shell steps only)

barrier, reaction energy in eV
F/C=C1\NO1 → O=C1NC1F: 0.55 ± 0.09, -2.26 ± 0.02
CO/C(Cl)=C(\C)SO → CC(C)(SO)C(=O)Cl: 2.05 ± 0.09, -1.37 ± 0.02
CC(S)C#CN=C1CC1 → CC=C=C(S)N=C1CC1: 2.20 ± 0.03, -0.20 ± 0.03
N/C(=C/F)SS → NC(=S)C(F)S: 2.22 ± 0.09, -0.70 ± 0.02
CC12CCC(=C1F)CPN2 → CC1=C(F)C2(CC2)CPN1: 2.91 ± 0.09, -0.57 ± 0.03
C#CC1=NCNCO1 → C1=C=NCNCOC=1: 3.39 ± 0.02, 0.97 ± 0.02